Calculated relative energies of isomers, kcal/mol (electronic energies, gas phase; best shapes found; machine-learned potential, ±0.7 kcal/mol)

ClCCCC(Cl)c1cccs1  0.0
ClCCC/C(Cl)=C1/C=CCS1  13.1
ClCC[C@H]1[C@H](Cl)[C@@]12C=CCS2  30.9
S/C=C\C=C=C(Cl)CCCCl  48.9
Cl[C@H]1CC[C@H](Cl)[C@H]2C=C[C@H]1S2  73.2

C=C/C(N)=C(/P)CC  0.0
C/C=C(P)/C(N)=C\C  1.5
CCC1(P)CC=C1N  8.1
CC[C@]1(P)C(=N)[C@H]1C  19.4

C=C(CC([O-])SC)C1CCC1  0.0
C=C(CC(O)SC)[C-]1CCC1  23.2
C=C1C[C@H](SC)OCC[C@H]1[CH2-]  36.9
C=C1C[C@H](SC)OC[C@H]1C[CH2-]  37.8
C=C1C[C@H](SC)O[C@H]1CC[CH2-]  44.3

C#C[C@H]1COC[C@H](NC)C1  0.0
C#C[C@@H](C=O)C[C@H](C)NC  1.4
C#CC(C)COC/C=N/C  14.0
C#C[C@@H]1[CH-][C@@H]([NH2+]C)COC1  68.8
C#CC(C/C=N/C)C[OH+][CH2-]  90.1

FC1(Cl)N=[NH+][CH-]CP1Br  0.0
FC1(Cl)N=NCCP1Br  1.3
F/C(Cl)=[N+]1\[N-]CCP1Br  16.9

CCC(Cl)C(C)=O  0.0
CC/C(Cl)=C\CO  17.5
CC[C@H](Cl)[C@@H]1CO1  27.5